Calculated reaction energies (gas phase, electronic energies; products apart, ions in contact; closed-shell steps only)

C=CCC(OC(C)=O)c1ccccc1
- C=CCC1C=CC=C/C1=C\OC(C)=O: ΔE = 31.1 ± 0.6 kcal/mol

CC(=O)OC(C)c1ccc(C#N)cc1
- C/C=C1\C=CC(C#N)=CC1OC(C)=O: ΔE = 31.6 ± 1.0 kcal/mol
- C/C=C1/C=CC(C#N)=CC1OC(C)=O: ΔE = 30.8 ± 1.0 kcal/mol

CC(=O)OC(CO)B(O)O
- C=COC(C)=O.OB(O)O: ΔE = -1.6 ± 0.7 kcal/mol
- C[C@@]1(O)OC[C@@H](B(O)O)O1: ΔE = 7.1 ± 0.7 kcal/mol
- C[C@@]1(O)OB(O)[C@@H](CO)O1: ΔE = 13.2 ± 0.7 kcal/mol
- CC(=O)O.O/C=C\B(O)O: ΔE = 3.5 ± 0.7 kcal/mol
- CC(=O)OB(O)C(O)CO: ΔE = 6.7 ± 0.7 kcal/mol
- C=O.CC(=O)OCB(O)O: ΔE = 21.3 ± 0.7 kcal/mol
- CC(=O)CO.O=CB(O)O: ΔE = 31.0 ± 0.7 kcal/mol

CC(=O)OCC(CC(=O)O)OC(C)=O
- CC(=O)O.CC(=O)OC/C=C\C(=O)O: ΔE = 16.4 ± 0.6 kcal/mol
- CC(=O)O.CC(=O)O/C=C/CC(=O)O: ΔE = 16.2 ± 0.6 kcal/mol
- CC(=O)OCC(O)CC(=O)OC(C)=O: ΔE = 13.0 ± 0.6 kcal/mol
- CC(=O)OCC(C=C(O)O)OC(C)=O: ΔE = 18.1 ± 0.6 kcal/mol
- CC(=O)OCC(C)OC(C)=O.O=C=O: ΔE = -6.6 ± 0.6 kcal/mol
- CC(=O)COC(C)=O.O=CCC(=O)O: ΔE = 29.3 ± 0.6 kcal/mol

CCC(OC(C)=O)c1ccc(N)cc1
- C/C=C\c1ccc(N)cc1.CC(=O)O: ΔE = 15.3 ± 1.0 kcal/mol

CC(=O)OC(CN)CB(O)O
- C[C@@]1(O)NC[C@@H](CB(O)O)O1: ΔE = 8.7 ± 0.8 kcal/mol
- CC(=O)OB(O)CC(O)CN: ΔE = 9.5 ± 0.8 kcal/mol
- CC(=O)O.NC/C=C/B(O)O: ΔE = 20.3 ± 0.8 kcal/mol
- CC(=O)O.N/C=C/CB(O)O: ΔE = 16.3 ± 0.8 kcal/mol
- C=C=O.NCC(O)CB(O)O: ΔE = 39.6 ± 0.8 kcal/mol

COC(C)OC(C)=O
- C=COC.CC(=O)O: ΔE = 19.1 ± 0.3 kcal/mol
- CC=O.COC(C)=O: ΔE = 10.7 ± 0.3 kcal/mol
- C=C(O)OC(C)OC: ΔE = 26.4 ± 0.3 kcal/mol
- C=COC(C)=O.CO: ΔE = 25.1 ± 0.3 kcal/mol

CC#CC(CSC)OC(C)=O
- CSCC=C=C(C)OC(C)=O: ΔE = 1.0 ± 0.8 kcal/mol
- CC#CC1C[S+]1C.CC(=O)[O-]: ΔE = 43.7 ± 0.8 kcal/mol
- C=C=O.CC#CC(O)CSC: ΔE = 39.3 ± 0.8 kcal/mol
- CSCC1=C=C(C)C(C)(O)O1: ΔE = 38.9 ± 0.8 kcal/mol
- C=C=C1O[C@@H](C)O[C@@H]1CSC: ΔE = 20.1 ± 0.8 kcal/mol